Calculated reaction energies (electronic energies, gas phase; reactants and products apart; closed-shell steps only)

Reactions of CC(=O)C(P)NCN

| product | reaction energy (kcal/mol) | kind |
|---|---|---|
| C[C@@]1(O)NCN[C@H]1P | -2.3 ± 0.6 |  |
| C[C@@]1(O)P[C@@H]1NCN | 11.4 ± 0.6 |  |
| C=N.CC(=O)C(N)P | 20.1 ± 0.6 |  |
| C/C(O)=C\P.N=CN | 10.8 ± 0.6 |  |
| CC=O.NCNC=P | 20.1 ± 0.6 | loss of acetaldehyde |
| C=C(O)C(P)NCN | 13.3 ± 0.6 | [1,3] hydrogen shift |

Reactions of CC(F)(F)C1C=CCNS1

| product | reaction energy (kcal/mol) | kind |
|---|---|---|
| C=C/C=C/C(C)(F)F.N=S | 51.9 ± 2.1 | retro-[4+2] cycloaddition |
| C=C(F)C1C=CCNS1.F | 25.6 ± 0.7 | loss of hydrogen fluoride |
| CC(F)(F)/C=C/CCN=S | 31.9 ± 2.1 |  |
| CC(F)(F)/C=C/C=C\NS | 14.9 ± 0.7 |  |
| C1=CSNCC1.C=C(F)F | 34.0 ± 0.7 |  |
| CC(F)(F)[C@@H]1C[C@H]2CN2S1 | 12.7 ± 0.7 |  |

Reactions of CCS[BH-](C#[N+]C)C=O

| product | reaction energy (kcal/mol) | kind |
|---|---|---|
| CCSB(C=O)/C=N\C | 0.1 ± 0.6 | [1,2] hydrogen shift |
| C/C=[S+]\[BH-](C=O)/C=N/C | 24.1 ± 0.6 | [1,4] hydrogen shift |

Reactions of CC1(C)CC1P.OCOC#CBr

| product | reaction energy (kcal/mol) | kind |
|---|---|---|
| C[C@@]1(C/C(=C\Br)OCO)C[C@@H]1P | -52.2 ± 0.8 | addition |

Reactions of CC(Br)SC=S.OCC1CSC1

| product | reaction energy (kcal/mol) | kind |
|---|---|---|
| C[C@@H](Br)S[C@@H](S)OCC1CSC1 | -11.6 ± 0.8 | addition |
| CC(Br)SCSOCC1CSC1 | -2.5 ± 0.8 | addition |

Reactions of CCC(F)/C(N)=C/C=O

| product | reaction energy (kcal/mol) | kind |
|---|---|---|
| CCC(F)C(=N)/C=C\O | 4.9 ± 0.6 | [1,5] hydrogen shift |
| C[C@@H]1[C@@H](F)[C@]1(N)/C=C\O | 30.4 ± 0.6 |  |
| C=C.N/C(=C\F)CC=O | 42.1 ± 0.6 | loss of ethylene |